Calculated reactions, lowest barriers found (electronic energies, gas phase; products apart; from a machine-learned potential, ±0.03 eV)

product, reaction energy, barrier (eV)

# CC(=O)CCC(N)(O)S
CC(=O)CCC(N)=O.S	-0.30	1.09
CC(=O)CCC(N)=S.O	-0.17	1.56
CC(=O)CCC(=O)S.N	+0.03	1.61
C[C@@]1(O)CC[C@](N)(O)S1	-0.19	1.76
CC(=O)CCC(=N)S.O	+0.42	2.42
C=C(O)CCC(N)(O)S	+0.53	3.00

# CC(N)(O)c1ccco1
CC(=O)c1ccco1.N	+0.22	1.74
C=C(N)c1ccco1.O	+0.58	2.41
CC(N)=O.c1ccoc1	+0.02	2.92
C.NC(=O)c1ccco1	-0.26	3.34
C[C@@]1(O)N[C@]12C=CCO2	+1.31	3.49
CC(=N)O.c1ccoc1	+0.48	3.52